Easiest reactions found, calculated (gas phase, electronic energies; relative to the pair in contact; products in contact; machine-learned potential)

From CC#CCN=C=N.[F-]

| product | barrier (kcal/mol) | reaction energy (kcal/mol) | kind |
|---|---|---|---|
| C/C(F)=[C-]/CN=C=N | 11.9 ± 0.6 | 5.8 ± 0.6 | addition |
| CC1=C(F)CN=C1[NH-] | 12.3 ± 0.6 | -38.4 ± 0.6 |  |

* * *

From CC(=O)C1=CC(=O)NC1=O.C[S-]

| product | barrier (kcal/mol) | reaction energy (kcal/mol) | kind |
|---|---|---|---|
| CC(=O)C1=CC([O-])=NC1=O.CS | 8.5 ± 0.8 | 1.1 ± 0.8 | hydrogen transfer between molecules |
| CSC(=O)/C(=C\C(=N)[O-])C(C)=O | 21.6 ± 0.9 | 18.3 ± 0.9 |  |
| C=C([O-])C1=CC(=O)NC1=O.CS | 23.1 ± 0.9 | 14.7 ± 0.9 | hydrogen transfer between molecules |
| CSOC1=C/C(=C(\C)[O-])C(=O)N1 | 32.5 ± 0.8 | 32.0 ± 0.8 | addition |
| CSC(C)=O.O=C1C=C=C([O-])N1 | 35.9 ± 0.9 | 33.7 ± 0.9 | substitution at carbon |
| CSC1C(=O)NC(=O)/C1=C(\C)[O-] | 42.5 ± 0.8 | -19.2 ± 0.9 | addition |

* * *

From C[S-].O=C1C=C([SiH3])C(=O)N1

| product | barrier (kcal/mol) | reaction energy (kcal/mol) | kind |
|---|---|---|---|
| CS.O=C1N=C([O-])C=C1[SiH3] | 0.4 ± 0.7 | -5.5 ± 0.7 | hydrogen transfer between molecules |
| CSC1C(=O)NC([O-])=C1[SiH3] | 8.8 ± 0.8 | -16.2 ± 0.7 | addition |
| C=S.O=C1CC([SiH3])=C([O-])N1 | 11.5 ± 0.7 | 4.4 ± 0.7 | hydrogen transfer between molecules |
| CSC(=O)/C([SiH3])=C\C(=N)[O-] | 16.7 ± 0.7 | 12.3 ± 0.7 |  |

* * *

From CS(=O)CN=C=N.O=N[O-]

| product | barrier (kcal/mol) | reaction energy (kcal/mol) | kind |
|---|---|---|---|
| CON=O.N=C=NCS[O-] | 37.8 ± 0.7 | 18.7 ± 0.7 | substitution at carbon |
| CS(=O)CON=O.N#C[NH-] | 39.2 ± 0.8 | 13.1 ± 0.7 | substitution at carbon |

* * *

From N=C=NCCCl.[Br-]

| product | barrier (kcal/mol) | reaction energy (kcal/mol) | kind |
|---|---|---|---|
| N=C=NCCBr.[Cl-] | 21.3 ± 0.5 | 8.2 ± 0.5 | substitution at carbon |
| C=CN=C=N.Cl.[Br-] | 38.2 ± 0.5 | -0.3 ± 0.5 | loss of hydrogen chloride |
| ClCCBr.N#C[NH-] | 39.8 ± 0.5 | 23.8 ± 0.6 | substitution at carbon |

* * *

From N#CCN=C=N.[F-]

| product | barrier (kcal/mol) | reaction energy (kcal/mol) | kind |
|---|---|---|---|
| F.N#C/C=N/[C-]=N | 11.4 ± 0.5 | 1.6 ± 0.5 | hydrogen transfer between molecules |

* * *

From O=C1C=C(CF)C(=O)N1.[Br-]

| product | barrier (kcal/mol) | reaction energy (kcal/mol) | kind |
|---|---|---|---|
| O=C1N=C(O)C=C1CF.[Br-] | 24.9 ± 0.7 | 12.9 ± 0.7 | hydrogen shift, carried by another molecule |
| O=C1C=C(CF)C(O)=N1.[Br-] | 25.1 ± 0.7 | 12.6 ± 0.7 | hydrogen shift, carried by another molecule |
| FCBr.O=C1C=C=C([O-])N1 | 104.8 ± 0.7 | 66.5 ± 0.7 | substitution at carbon |

* * *

From CC(=O)[O-].COC(=O)C1=CC(=O)NC1=O

| product | barrier (kcal/mol) | reaction energy (kcal/mol) | kind |
|---|---|---|---|
| COC(=O)C1(OC(C)=O)C=C([O-])NC1=O | 10.6 ± 1.1 | 6.5 ± 1.1 | addition |